Computed reactions and their energies (gas phase, electronic energies; relative to separate molecules; closed-shell steps only; ±0.7 kcal/mol)

Start: C#CC(C)=O.C=CN(C)C
  CC([O-])=C=CCC=[N+](C)C   ΔE 9.8 kcal/mol
  CC1=C=CC(N(C)C)CO1   ΔE 2.5 kcal/mol

Start: C#CP(C)C.C=CN(C)C
  C#CP(C)CCCN(C)C   ΔE -17.1 kcal/mol

Start: C#CCC#C.C=CN(C)C
  C#CC=C=CC(C)N(C)C   ΔE -24.9 kcal/mol